Loss of water, calculated (gas phase, electronic energies; relative to the pair in contact; products in contact; closed-shell steps only; machine-learned potential, ±0.5 kcal/mol)

(barrier, reaction energy; kcal/mol)
- C=[NH2+].CS/C=C/O → C=N.C[S+]1C=C1.O: 47.2, 37.5
- C#CC/C=C\O.C[S-] → CS.O.[C-]#CCC#C: 67.6, 34.9
- C[S-].O/C=C\[SiH3] → CS.O.[C-]#C[SiH3]: 67.7, 33.9
- CP(C)/C=C/O.[Br-] → C#CP(C)C.O.[Br-]: 103.0, 27.0